Calculated reaction energies (gas phase, no zero-point energy; products apart; closed-shell steps only; ±0.6 kcal/mol)

{"reactant": "C[C@@H](O)[C@H]1CCC1=N", "reactions_kcal_mol": [{"product": "CC=O.CCC=C=N", "reaction_energy": 23, "type": "loss of acetaldehyde"}, {"product": "CC(O)C1=C(N)CC1", "reaction_energy": 7, "type": "[1,3] hydrogen shift"}, {"product": "CC[C@@H](C#N)[C@@H](C)O", "reaction_energy": -18}, {"product": "CC=O.N=C1CCC1", "reaction_energy": 19, "type": "loss of acetaldehyde"}]}

* * *

{"reactant": "OB1COC=C1O", "reactions_kcal_mol": [{"product": "CO/C=C(/O)B=O", "reaction_energy": 12}, {"product": "O=BCO/C=C/O", "reaction_energy": 18}, {"product": "O=C1COCB1O", "reaction_energy": 7}]}